Easiest reactions found, calculated (gas phase, no zero-point energy; reactants and products apart; closed-shell steps only; machine-learned potential)

CCC(C)(OC)PC

| product | barrier (kcal/mol) | reaction energy (kcal/mol) |
|---|---|---|
| CC/C(C)=P\C.CO | 53.9 ± 0.6 | 13.8 ± 0.6 |
| CC/C(C)=P/C.CO | 54.5 ± 0.6 | 13.8 ± 0.6 |
| C=C(CC)PC.CO | 65.9 ± 0.6 | 16.0 ± 0.6 |
| C.CC/C(OC)=P/C | 86.9 ± 2.1 | 16.5 ± 0.6 |
| CC.CO/C(C)=P/C | 87.0 ± 2.1 | 14.9 ± 0.6 |
| CC.CO/C(C)=P\C | 89.6 ± 0.6 | 18.2 ± 0.6 |

C/N=C\C/C(=N\O)C(O)Cl

| product | barrier (kcal/mol) | reaction energy (kcal/mol) |
|---|---|---|
| C/N=C\C/C(C=O)=N\O.Cl | 34.3 ± 0.7 | 8.4 ± 0.7 |

C=NC1(C)C(=C)OCC1(N)N

| product | barrier (kcal/mol) | reaction energy (kcal/mol) |
|---|---|---|
| C=C(OCC(=N)N)/C(C)=N\C | 43.8 ± 0.8 | 5.4 ± 0.8 |
| C=NC1(C)C(=C)OCC1=N.N | 54.7 ± 0.8 | 18.8 ± 0.8 |
| C#CC(C)(N=C)C(N)(N)CO | 88.0 ± 0.8 | 30.9 ± 0.8 |
| C=NC1(C)C(=O)CCC1(N)N | 94.9 ± 2.1 | -18.9 ± 0.8 |

CC/N=C1/OCCC(N)C1=O

| product | barrier (kcal/mol) | reaction energy (kcal/mol) |
|---|---|---|
| CCN1[C@H]2OCC[C@]1(N)C2=O | 65.4 ± 0.8 | 15.2 ± 0.8 |
| CC/N=C1/OCC=CC1=O.N | 66.2 ± 0.8 | 13.7 ± 0.8 |
| C=COC(=N/CC)/C(O)=C\N | 71.2 ± 0.8 | 23.0 ± 0.8 |
| CC/N=C1/NC(CCO)C1=O | 73.5 ± 0.8 | 13.1 ± 0.8 |
| C=CC(N)C(=O)/C(O)=N\CC | 78.7 ± 0.8 | 6.0 ± 0.8 |
| CC/N=C(/OCC)C(=O)C=N | 108.1 ± 0.8 | 19.0 ± 0.8 |

C[Si](C)(C)c1ccc(F)o1

| product | barrier (kcal/mol) | reaction energy (kcal/mol) |
|---|---|---|
| C[Si](C)(C)C=C=CC(=O)F | 64.5 ± 0.7 | 6.0 ± 0.7 |
| C[Si]1(C)C[C@]12C=C[C@H](F)O2 | 76.2 ± 0.7 | 33.1 ± 0.7 |
| C=[Si](C)C.Fc1ccco1 | 89.2 ± 0.7 | 57.4 ± 0.7 |
| C.C=[Si](C)c1ccc(F)o1 | 94.3 ± 0.7 | 52.5 ± 0.7 |
| C[Si](C)(C)C(=O)C=C=CF | 103.2 ± 0.7 | 38.2 ± 0.7 |
| C[Si]1(C)CC2(F)C=C[CH-][O+]21 | 124.5 ± 0.7 | 51.4 ± 0.8 |

[N-]=[N+]=CCC(=O)OCC(=O)O

| product | barrier (kcal/mol) | reaction energy (kcal/mol) |
|---|---|---|
| O=C(O)COC(=O)CC1N=N1 | 44.7 ± 2.2 | 8.0 ± 0.8 |
| [N-]=[N+]=CCC1(O)OCC(=O)O1 | 45.3 ± 0.8 | 8.1 ± 0.8 |
| N=N/C=C/C(=O)OCC(=O)O | 54.8 ± 0.8 | 7.1 ± 0.8 |
| N=N/C=C\C(=O)OCC(=O)O | 58.0 ± 0.8 | 7.8 ± 0.8 |
| C=C/N=N\C(=O)OCC(=O)O | 59.1 ± 0.8 | 13.0 ± 0.8 |

C=COC.COC(=O)CCCO

| product | barrier (kcal/mol) | reaction energy (kcal/mol) |
|---|---|---|
| COC(=O)CCCOC(C)OC | 47.5 ± 0.5 | -19.2 ± 0.5 |

CCN(OC)C(C)C(C)(C)C

| product | barrier (kcal/mol) | reaction energy (kcal/mol) |
|---|---|---|
| CO[C@H](C)N[C@@H](C)C(C)(C)C | 81.1 ± 0.8 | -35.8 ± 0.8 |

O=C(CC1CO1)OCC1CC1

| product | barrier (kcal/mol) | reaction energy (kcal/mol) |
|---|---|---|
| O=C(/C=C\CO)OCC1CC1 | 57.1 ± 0.4 | -11.9 ± 0.4 |
| O=CCCC(=O)OCC1CC1 | 60.4 ± 2.0 | -24.0 ± 0.4 |
| CC(=O)CC(=O)OCC1CC1 | 60.8 ± 2.0 | -27.8 ± 0.4 |
| C=C1CC1.O=C(O)CC1CO1 | 80.5 ± 0.5 | 26.4 ± 0.4 |

NCc1ccc(CF)o1

| product | barrier (kcal/mol) | reaction energy (kcal/mol) |
|---|---|---|
| C=C1C=CC(F)(CN)O1 | 63.5 ± 0.7 | 2.8 ± 0.6 |
| N/C=C\C=C/C(=O)CF | 79.8 ± 0.6 | 8.8 ± 0.6 |
| N/C=C1/C=CC(CF)O1 | 84.6 ± 0.6 | 10.1 ± 0.6 |
| NCC1C=C/C(=C\F)O1 | 87.6 ± 0.6 | 17.6 ± 0.6 |
| C=N.FCc1ccco1 | 93.7 ± 0.6 | 25.6 ± 0.6 |

COCc1ccc(-c2cccs2)o1

| product | barrier (kcal/mol) | reaction energy (kcal/mol) |
|---|---|---|
| C=C1CC=C(c2cccs2)O1.C=O | 57.6 ± 0.9 | 24.1 ± 0.9 |
| C.O=Cc1ccc(-c2cccs2)o1 | 90.7 ± 2.2 | -3.9 ± 0.9 |

C1=C2CN2OC1.C1=NOPC1

| product | barrier (kcal/mol) | reaction energy (kcal/mol) |
|---|---|---|
| C1=CN(C23CCON2C3)OP1 | 24.1 ± 0.8 | -44.1 ± 0.8 |